Computed reactions and their energies (gas phase, no zero-point energy; reactants and products apart; from a machine-learned potential, ±0.9 kcal/mol)

Reactant: COC(=O)COC(F)(F)F.[N-]=[N+]=N
Product: COC(O)(COC(F)(F)F)N=[N+]=[N-]
Reaction energy: +1.2 kcal/mol

Reactant: COC(=O)COC(F)(F)F.[N-]=[N+]=N
Product: COC1(COC(F)(F)F)NN=NO1
Reaction energy: +16.6 kcal/mol

Reactant: COC(=O)COC(F)(F)F.[N-]=[N+]=N
Product: COC1(COC(F)(F)F)NO1.N#N
Reaction energy: -2.4 kcal/mol

Reactant: COC(=O)COC(F)(F)F.[N-]=[N+]=N
Product: COC(=O)C[O+]([NH-])C(F)(F)F.N#N
Reaction energy: +44.0 kcal/mol